Calculated reactions, lowest barriers found (gas phase, electronic energies; reactants and products apart; closed-shell steps only; ±3 kJ/mol)

CO/C(Cc1ccc(C)cc1)=N/CN
* CO[C@]1(/N=C/N)C[C@]12C=CC(C)=CC2, energy change 165 kJ/mol; barrier 241 kJ/mol
* COC1=NCN[C@H]2C=C(C)C=C[C@@H]2C1, energy change 86 kJ/mol; barrier 332 kJ/mol

---

CO/C(CCCO)=N\CCO
* C.O=C(CCCO)/N=C\CO, energy change -8 kJ/mol; barrier 297 kJ/mol
* C.O=C(CCCO)/N=C/CO, energy change -17 kJ/mol; barrier 297 kJ/mol
* C=O.CC/C(=N/CCO)OC, energy change 77 kJ/mol; barrier 412 kJ/mol

---

CN(C)PBr.N#CC1(F)CN1
* CN(C)P(Br)C(=N)C1(F)CN1, energy change -72 kJ/mol; barrier 168 kJ/mol